Computed reactions and their energies (gas phase, no zero-point energy; reactants and products apart; closed-shell steps only; machine-learned potential, ±0.7 kcal/mol)

# CC(Br)OC=S.O=C1C=NC1
1. C[C@@H](Br)OCS[C@@H]1N=CC1=O; energy change -13 kcal/mol
2. C[C@@H](Br)O[C@@H](S)[C@@H]1N=CC1=O; energy change -14 kcal/mol

---

# C[Si](C)(C)N.OC12CN1C2
1. C.C[Si](C)(N)OC12CN1C2; energy change -30 kcal/mol

---

# CC(=O)CC(=S)c1ccc(N)cc1
1. C=C1CC(=S)[C@@H]2C=CC(N)=C[C@H]2O1; energy change 41 kcal/mol
2. CC(=O)CC(=S)C1=CCC(=N)C=C1; energy change 29 kcal/mol

---

# BC(=C)SC.C#CC#CN=C
1. C#CC1=C=NCC/C(=[S+]/C)[BH2-]1; energy change -32 kcal/mol

---

# CCC(=S)C1CCC1
1. C/C=C(/S)C1CCC1; energy change 4 kcal/mol
2. CCC(S)=C1CCC1; energy change 3 kcal/mol
3. C=C.S=CC1CCC1; energy change 31 kcal/mol

---

# NCC(=S)CCC(=O)O
1. NCC1(S)CCC(=O)O1; energy change -7 kcal/mol
2. O=C(O)CCC1(S)CN1; energy change 14 kcal/mol
3. N/C=C1\CCC(O)(O)S1; energy change 8 kcal/mol
4. N/C=C(/S)CCC(=O)O; energy change -4 kcal/mol
5. NC/C(S)=C\CC(=O)O; energy change 6 kcal/mol
6. N/C=C1\CCC(O)OS1; energy change 23 kcal/mol
7. C=N.O=C(O)CCC=S; energy change 27 kcal/mol
8. CCC(=S)CN.O=C=O; energy change -6 kcal/mol

---

# CN(N)[C@@H]1CP[C@@H]1N=O
1. C/[N+](N)=C/CP/C=N/[O-]; energy change 10 kcal/mol
2. CN(N)C1CP2C1[NH+]2[O-]; energy change 13 kcal/mol
3. CN(N)C1CP/C1=N\O; energy change -17 kcal/mol
4. C/N=C1\CPC1N=O.N; energy change -13 kcal/mol
5. CN([NH3+])[C-]1CPC1N=O; energy change 66 kcal/mol

---

# C=C/N=C/C=O.COCSP
1. C/C=N/C(C=O)PSCOC; energy change -27 kcal/mol
2. C=C/N=C/COPSCOC; energy change -25 kcal/mol

---

# OC(=S)Cc1ccccc1
1. O=C(S)Cc1ccccc1; energy change -2 kcal/mol
2. S=C1CC2=CC=CCC2O1; energy change 27 kcal/mol
3. Cc1ccccc1.O=C=S; energy change -9 kcal/mol
4. O.S=C=Cc1ccccc1; energy change 27 kcal/mol

---

# CCCC(C)(OC)OC
1. C=C(CCC)OC.CO; energy change 20 kcal/mol
2. CCCC(C)=O.COC; energy change 8 kcal/mol
3. C.CCC=C(OC)OC; energy change 24 kcal/mol
4. CCCC(C)(O)OCC; energy change -14 kcal/mol
5. C=C(OC)OC.CCC; energy change 25 kcal/mol

---

# CC(C)SN(C)C(C)(C)N
1. C.CC(=N)N(C)SC(C)C; energy change 5 kcal/mol
2. C=NSC(C)C.C[C-](C)[NH3+]; energy change 82 kcal/mol

---

# C=C([C@@H](C)[C@@](C)(Cl)Br)[C@@H](C)N
1. Br.C=C(/C(C)=C(/C)Cl)C(C)N; energy change 15 kcal/mol
2. C=C(Br)[C@H](C)C(=C)[C@@H](C)N.Cl; energy change 16 kcal/mol
3. C=C(/C(C)=C(\C)Br)C(C)N.Cl; energy change 14 kcal/mol
4. C=C([C@@H](C)N)[C@@](C)(Cl)[C@@H](C)Br; energy change -2 kcal/mol
5. C[C@H]([C@@]1(C)N[C@@H]1C)[C@@](C)(Cl)Br; energy change 7 kcal/mol
6. C=C[C@@H](C)[C@@](C)(Cl)Br.CC=N; energy change 17 kcal/mol